Calculated reactions, lowest barriers found (electronic energies, gas phase; products apart; closed-shell steps only)

From BC1C=C(Cl)CN1

| product | barrier (kJ/mol) | reaction energy (kJ/mol) |
|---|---|---|
| ClC1=CC2[BH2-][NH+]2C1 | 8 ± 2 | -69 ± 2 |
| Cl[C@]12[BH2-][C@H]1C=[NH+]C2 | 57 ± 2 | -35 ± 2 |
| ClC1C[NH+]2[BH-]3C1C32 | 116 ± 2 | -32 ± 2 |
| ClC1=CCBNC1 | 137 ± 2 | -245 ± 2 |
| [BH2-]=C1C=C(Cl)C[NH2+]1 | 186 ± 2 | +38 ± 2 |
| Cl[C@]12CB[C@H]1NC2 | 252 ± 2 | +50 ± 2 |
| [BH3-]C1=C(Cl)C[NH+]=C1 | 289 ± 2 | +58 ± 2 |
| B/C=N/CC(=C)Cl | 299 ± 2 | +47 ± 2 |


From C/C=C1\OCCC1[SiH3]

| product | barrier (kJ/mol) | reaction energy (kJ/mol) |
|---|---|---|
| CC([SiH3])C1=CCCO1 | 193 ± 2 | +4 ± 2 |
| CC=C=C([SiH3])CCO | 347 ± 2 | +99 ± 2 |
| C/C=C/C([SiH3])CC=O | 364 ± 3 | +21 ± 2 |
| CC[C@]12OC[C@H]1[C@@H]2[SiH3] | 398 ± 9 | +135 ± 2 |


From C=COC(C)(F)N(C)N

| product | barrier (kJ/mol) | reaction energy (kJ/mol) |
|---|---|---|
| C=C(F)N(C)N.CC=O | 187 ± 3 | +67 ± 3 |
| C#C.CN(N)C(C)(O)F | 351 ± 3 | +125 ± 3 |
| C[C@H]1CN(N)[C@](C)(F)O1 | 386 ± 3 | -102 ± 3 |
| C[C@H]1C[C@@](F)(N(C)N)O1 | 402 ± 3 | -18 ± 3 |


From C=C[C@](C)(C(C)C)[C@@H](C)N

| product | barrier (kJ/mol) | reaction energy (kJ/mol) |
|---|---|---|
| C=CC(C)(C=C)C(C)C.N | 297 ± 3 | +56 ± 3 |
| C=C.C=C(C(C)C)C(C)N | 348 ± 9 | +88 ± 3 |
| C.C=CC(C)(C=N)C(C)C | 352 ± 9 | +50 ± 3 |
| C=CC(=C)C(C)N.CCC | 456 ± 3 | +66 ± 3 |
| C=CC(=C)C(C)C.CCN | 483 ± 3 | +73 ± 3 |